Calculated barriers (electronic energies, gas phase; closed-shell steps only; machine-learned potential)

Start: CC1CC(=O)CC(C)(C)C1

| product | barrier (eV) | kind |
|---|---|---|
| C=CCC(C)(C)CC(=C)O | 2.89 ± 0.02 |  |
| CC1CC(O)=CC(C)(C)C1 | 3.15 ± 0.02 | [1,3] hydrogen shift |
| CC(C)CC(C)(C)C=C=O | 4.09 ± 0.02 |  |

Start: CC1(O)C=CC=CN1N

| product | barrier (eV) | kind |
|---|---|---|
| C\C(O)=C/C=C\C=N\N | 1.30 ± 0.03 | ring opening |
| C/C(O)=C/C=C\C=N\N | 1.38 ± 0.03 | ring opening |
| CC(=O)/C=C\C/C=N/N | 2.21 ± 0.03 |  |
| C[C@]1(O)N=CC=C[C@@H]1N | 2.43 ± 0.09 | [1,5] shift of a group |
| C[C@]12O[C@H]1C=CCN2N | 2.85 ± 0.03 |  |

Start: S=C/C=C/C1CC1

| product | barrier (eV) | kind |
|---|---|---|
| C1=CC(C2CC2)S1 | 1.20 ± 0.02 | ring closure (ring of 4) |
| S/C=C\C1[C@H]2C[C@H]12 | 2.20 ± 0.02 |  |
| C1=CCCSC=C1 | 2.24 ± 0.09 | [1,5] shift of a group |
| S/C=C\C=C1CC1 | 2.60 ± 0.02 | [1,5] hydrogen shift |
| SC=C=CC1CC1 | 2.81 ± 0.02 | [1,3] hydrogen shift |
| S/C=C/C1[C@H]2C[C@H]12 | 3.47 ± 0.02 |  |

Start: CC1=CCOC(C)N1

| product | barrier (eV) | kind |
|---|---|---|
| C=CC(C)=N.CC=O | 1.77 ± 0.02 | retro-[4+2] cycloaddition |
| C/C=N/C(C)=C\CO | 2.73 ± 0.03 |  |
| C=CN/C(C)=C\CO | 2.98 ± 0.02 |  |
| C=COC/C=C(/C)N | 3.46 ± 0.02 |  |
| C.CC1=CCOC=N1 | 4.14 ± 0.03 | loss of methane |

Start: CC(C#N)=C1NN1

| product | barrier (eV) | kind |
|---|---|---|
| C[C-](C#N)C1=N[NH2+]1 | 1.83 ± 0.02 | [1,2] hydrogen shift |
| CC(=C=N)C1=NN1 | 2.55 ± 0.02 | [1,5] hydrogen shift |
| C[C@]1(C#N)[C@H]2NN21 | 3.10 ± 0.02 |  |

Start: CC#CC#CN(C)CN

| product | barrier (eV) | kind |
|---|---|---|
| C=N.CC#CC=C=NC | 1.75 ± 0.03 |  |
| C=N.CC#CC#CNC | 2.58 ± 0.03 |  |
| C=N.CC=C=C=C=NC | 3.66 ± 0.09 |  |
| CC=C=C=C1CN1CN | 4.02 ± 0.03 |  |